Computed reactions, easiest found (electronic energies, gas phase; relative to separate molecules; products apart, ions in contact; closed-shell steps only; from a machine-learned potential)

Start: C=NC[S+](C)OC(C)=O

| product | barrier (kcal/mol) | reaction energy (kcal/mol) | kind |
|---|---|---|---|
| C=N/C=[S+]/C.CC(=O)O | 40.6 ± 0.6 | -6.2 ± 0.6 | loss of acetic acid |
| C=[NH+][CH-][S+](C)OC(C)=O | 64.2 ± 0.6 | 5.3 ± 0.6 | [1,2] hydrogen shift |
| C=NC[S+](C)OC(=C)O | 83.1 ± 0.7 | 24.8 ± 0.6 |  |


Start: CC(Cl)CP.CC1(C)COS1

| product | barrier (kcal/mol) | reaction energy (kcal/mol) | kind |
|---|---|---|---|
| CC(Cl)C[PH2]=[O+]CC(C)(C)[S-] | 22.4 ± 0.9 | 19.8 ± 2.1 |  |


Start: CC1OCPO1.C[C@@H]1C=C[C@@H]1Br

| product | barrier (kcal/mol) | reaction energy (kcal/mol) | kind |
|---|---|---|---|
| C[C@@H]1OCP([C@@H]2C[C@H](Br)[C@@H]2C)O1 | 35.7 ± 0.9 | -35.2 ± 0.8 | addition |
| C[C@H]1OCP([C@H]2C[C@H](Br)[C@@H]2C)O1 | 39.5 ± 0.8 | -35.9 ± 0.8 | addition |
| C[C@H]1[C@@H](Br)[C@@H]2OPCO[C@H](C)[C@H]12 | 58.0 ± 0.9 | -24.8 ± 0.8 |  |


Start: CC(C)(S)[C@@H]1O[C@H]1CO[SiH3]

| product | barrier (kcal/mol) | reaction energy (kcal/mol) | kind |
|---|---|---|---|
| CC(C)(S)CC(=O)CO[SiH3] | 58.9 ± 2.1 | -23.3 ± 0.7 |  |
| CC(C)(S)C(O)/C=C/O[SiH3] | 62.2 ± 0.7 | -12.5 ± 0.7 |  |
| CC(C)(S)C(=O)CCO[SiH3] | 62.7 ± 2.1 | -24.9 ± 0.7 |  |
| C=C(C)[C@@H]1O[C@H]1CO[SiH3].S | 69.5 ± 0.7 | 21.5 ± 0.7 | loss of hydrogen sulfide |


Start: CC=C=C(CC)CCF

| product | barrier (kcal/mol) | reaction energy (kcal/mol) | kind |
|---|---|---|---|
| C=C.CCC#CCCF | 57.8 ± 0.7 | 27.9 ± 0.6 | loss of ethylene |
| C=CF.CCC#CCC | 60.5 ± 0.6 | 25.1 ± 0.6 |  |


Start: CC(CN)CCCC#CN=O

| product | barrier (kcal/mol) | reaction energy (kcal/mol) | kind |
|---|---|---|---|
| C=C=CN=O.C=CC(C)CN | 49.7 ± 0.8 | 14.1 ± 0.8 |  |
| C=N.CCCCCC#CN=O | 105.8 ± 0.8 | 21.8 ± 0.8 |  |


Start: C=CC(C)OP.S=C=C1C=CS1

| product | barrier (kcal/mol) | reaction energy (kcal/mol) | kind |
|---|---|---|---|
| C=C[C@@H](C)OP[C@@]1(C=S)C=CS1 | 18.0 ± 2.2 | -32.4 ± 0.8 | addition |
| C[C@@H](OP)[C@H]1CC(=S)C2=C[C@H]1S2 | 36.6 ± 0.8 | -0.3 ± 0.9 | [4+2] cycloaddition |


Start: C[Si](C)(N)OCBr

| product | barrier (kcal/mol) | reaction energy (kcal/mol) | kind |
|---|---|---|---|
| C[SiH](C)N.O=CBr | 69.5 ± 0.5 | 47.7 ± 0.5 |  |
| [CH2-][Si](C)([NH3+])OCBr | 70.1 ± 0.5 | 54.0 ± 0.5 | [1,3] hydrogen shift |
| C.C[Si](=N)OCBr | 78.6 ± 0.5 | 51.5 ± 0.5 | loss of methane |
| C.C=[Si](N)OCBr | 90.8 ± 0.5 | 58.7 ± 0.5 | loss of methane |
| CO[Si](C)(N)CBr | 115.2 ± 2.1 | 5.9 ± 0.5 |  |


Start: CBO/C(F)=C(\O)CC

| product | barrier (kcal/mol) | reaction energy (kcal/mol) | kind |
|---|---|---|---|
| BC.CCC(=O)C(=O)F | 61.4 ± 0.7 | 35.8 ± 0.6 |  |
| CCC1=[O+][BH-](C)OC1F | 67.2 ± 0.6 | -12.7 ± 0.7 |  |


Start: COC1=NCCC1=N

| product | barrier (kcal/mol) | reaction energy (kcal/mol) | kind |
|---|---|---|---|
| COC1=NCC=C1N | 77.1 ± 0.6 | -1.4 ± 0.6 | [1,3] hydrogen shift |
| COC1=C(N)CC=N1 | 89.0 ± 0.6 | 12.3 ± 0.6 | [1,5] hydrogen shift |
| COC1=[NH+]CC=C1[NH-] | 98.8 ± 0.6 | 42.1 ± 0.6 | hydrogen shift |
| CO/C=N/CCC#N | 99.3 ± 0.6 | 3.0 ± 0.6 |  |
| CC/N=C(\C#N)OC | 99.9 ± 0.6 | 7.6 ± 0.6 |  |


Start: CC/C(Cl)=C(\SC)C(C)C

| product | barrier (kcal/mol) | reaction energy (kcal/mol) | kind |
|---|---|---|---|
| C.C/C=C(/Cl)C(=S)C(C)C | 72.4 ± 0.7 | 17.1 ± 0.7 | loss of methane |
| C=S.CC/C(Cl)=C/C(C)C | 78.0 ± 2.1 | 26.1 ± 0.7 |  |


Start: O=c1onc(O)s1.S=NC1C=C1S

| product | barrier (kcal/mol) | reaction energy (kcal/mol) | kind |
|---|---|---|---|
| O=c1on([C@@]2(S)C[C@@H]2N=S)c(=O)s1 | 16.6 ± 2.2 | -44.5 ± 2.2 | addition |
| O=C1ON[C@@](O)([C@H]2C(=S)[C@@H]2N=S)S1 | 30.5 ± 2.2 | -14.4 ± 2.2 | addition |
| OC1=NO[C@@](O)([C@@H]2C(=S)[C@H]2N=S)S1 | 34.9 ± 2.2 | -6.8 ± 2.2 | addition |